Loss of acetylene: 5 computed examples (gas phase, no zero-point energy; products apart; closed-shell steps only; machine-learned potential, ±1.6 kJ/mol)

reaction energy in kJ/mol
C=COC#CC(C)CC | C#C.CCC(C)C=C=O | +8
C#CC1N=CCC(=N)O1 | C#C.N=c1ccnco1 | +38
CCC[N+]12C=C1[CH-]2 | C#C.[C-]#[N+]CCC | -282
C=CC1(C)C=CCC1=C | C#C.CC1=C(C)CC=C1 | +131
C=COC#CC(C)CC | C#C.CCC(C)C#CO | +136